Lowest calculated barriers found (gas phase, no zero-point energy; products apart; machine-learned potential)

From O=N/C(=C/N1CC1)N=S
→ S=NC1=NOC1N1CC1: reaction energy -4.7 ± 2.1 kcal/mol, Ea = 15.8 ± 2.1 kcal/mol  (ring closure (ring of 4))
→ O=NC1=[N+]([S-])CCN=C1: reaction energy -40.3 ± 2.1 kcal/mol, Ea = 29.5 ± 2.1 kcal/mol  ([1,4] shift of a group)

---

From CC1(OC(=O)Br)CCCO1
→ C=C1CCCO1.O=C(O)Br: reaction energy 21.6 ± 0.7 kcal/mol, Ea = 29.9 ± 0.7 kcal/mol
→ C=C(CCCO)OC(=O)Br: reaction energy 21.5 ± 0.7 kcal/mol, Ea = 77.3 ± 0.7 kcal/mol
→ C=CCC(C)(O)OC(=O)Br: reaction energy 9.3 ± 0.7 kcal/mol, Ea = 84.8 ± 0.7 kcal/mol
→ C[C@]12C[C@H](CO1)[C@](O)(Br)O2: reaction energy 7.1 ± 0.7 kcal/mol, Ea = 93.2 ± 0.7 kcal/mol

---

From CO[C@H](Cl)S[C@](C)(Cl)Br
→ C=C(Br)SC(Cl)OC.Cl: reaction energy 16.1 ± 0.6 kcal/mol, Ea = 41.6 ± 0.6 kcal/mol  (loss of hydrogen chloride)
→ C=C(Cl)Br.COC(S)Cl: reaction energy 25.0 ± 0.6 kcal/mol, Ea = 70.0 ± 2.1 kcal/mol
→ CC(Cl)(Br)SC=O.CCl: reaction energy 0.0 ± 0.6 kcal/mol, Ea = 75.8 ± 0.7 kcal/mol  (loss of chloromethane)